Loss of methane, calculated (electronic energies, gas phase; products apart; closed-shell steps only; from a machine-learned potential)

(barrier, reaction energy; kcal/mol)
C[Si](C)(C)CCCN | C.C[Si]1(C)CCCN1 | 58.7 ± 0.6 | -7.9 ± 0.6
C=C[C@@]1(C)C=C[C@@H](F)O1 | C.C=Cc1ccc(F)o1 | 75.9 ± 0.6 | 8.1 ± 0.6
C=CC(C)OC(C)(C)S | C.C=CC(C)OC(C)=S | 77.3 ± 0.7 | 4.8 ± 0.6
C/C=C(/NC)C(C)O | C.C=C/C(=C/O)NC | 81.5 ± 0.6 | 17.4 ± 0.6
CC(=O)NCCC1CCC1 | C.O=C=NCCC1CCC1 | 85.7 ± 0.7 | 16.1 ± 0.7
CC(=O)NCCP(C)C | C.CP(C)CCN=C=O | 86.4 ± 0.6 | 16.3 ± 0.6
C#CCC(C)(P)OCC | C.C#CCC(=P)OCC | 87.2 ± 2.1 | 11.8 ± 0.6
CC1=CP(C)CC(C)(O)C1 | C.CC1=CP(C)CC(=O)C1 | 87.5 ± 0.7 | 7.3 ± 0.7
CC(=O)CCCC(C)(C)C | C.CC(C)(C)CCC=C=O | 88.8 ± 0.4 | 26.9 ± 0.4
CCCC(CN)C(C)=O | C.CCCC1CNC1=O | 89.2 ± 0.7 | 9.5 ± 0.6
CCSC | C.C=[S+][CH2-] | 92.8 ± 2.0 | 53.9 ± 0.3
CCOC | C.CC=O | 99.8 ± 2.0 | -1.6 ± 0.2